Computed reactions and their energies (gas phase, electronic energies; reactants and products apart; closed-shell steps only; from a machine-learned potential)

reactant: O=C(F)[C@H:1]1[C@H]2N[C@H:2]21
product: [O-]/C(F)=[CH:1]/C1[NH+]=[CH:2]1
bonds: broken C1-C2
reaction energy: +92 ± 2 kJ/mol

---

reactant: C#CC1(F)CC[N:1]2N=C1[NH:2]2
product: C#CC1(F)CC[N:1]=NC1=[NH:2]
bonds: broken N1-N2
reaction energy: -300 ± 3 kJ/mol

reactant: C#CC1(F)CC[N:1]2[N:2]=[C:3]1[NH:4]2
product: C#CC(F)(CC[N:1]=[NH:4])[C:3]#[N:2]
bonds: broken N1-N2, C3-N4
reaction energy: -287 ± 3 kJ/mol

---

reactant: C[C@@H](F)/C(CS)=C1\C[C@@H:1]([NH2:2])[O:3]1
product: CC(F)/C(CS)=C(\C[CH:1]=[NH:2])[OH:3]
bonds: broken C1-O3, N2-H4; formed O3-H4
reaction energy: -30 ± 3 kJ/mol

---

reactant: C/C=C(/CS)[SH:1].C[P:2](C)CS
product: C/C=C(/CS)[S:1][PH:2](C)(C)CS
bonds: broken S1-H3; formed S1-P2, H3-P2
reaction energy: +51 ± 3 kJ/mol

reactant: C/[CH:1]=[C:2](\S)CS.CP(C)C[SH:3]
product: CP(C)C[S:3][C:2](S)(CS)[CH2:1]C
bonds: broken S3-H4; formed C1-H4, C2-S3
reaction energy: -73 ± 3 kJ/mol

---

reactant: CO/C(=C/[OH:1])C(C(=S)C#N)=[S:2]
product: CO/C(C=[O:1])=C(\C(=S)C#N)[SH:2]
bonds: broken O1-H3; formed S2-H3
reaction energy: -9 ± 3 kJ/mol

reactant: CO/C(=C/[OH:1])C(=S)[C:2](C#N)=[S:3]
product: COC1=C[O:1][C:2](C#N)([SH:3])C1=S
bonds: broken O1-H4; formed O1-C2, S3-H4
reaction energy: -17 ± 3 kJ/mol

reactant: CO/C(=C/[OH:1])[C:2](=S)[C:3](=S)C#N
product: COC(C=[O:1])=[C:2]=S.N#C[CH:3]=S
bonds: broken O1-H4, C2-C3; formed C3-H4
reaction energy: +131 ± 3 kJ/mol

reactant: CO/C(=[CH:1]/O)[C:2](=S)[C:3](=S)C#[N:4]
product: COC([CH:1](O)[N:4]=C=[C:3]=S)=[C:2]=S
bonds: broken C2-C3; formed C1-N4
reaction energy: +219 ± 9 kJ/mol

---

reactant: C=C/[C:1](CC(=O)OC)=[O+]/[BH3-:2]
product: C=C[CH:1](CC(=O)OC)O[BH2:2]
bonds: broken B2-H3; formed C1-H3
reaction energy: -144 ± 3 kJ/mol

---

reactant: C=[C:1]([SiH3:2])[O:3]C(C)=[O:4]
product: C=[CH:1][SiH2:2][O:4]C(C)=[O:3]
bonds: broken C1-O3, Si2-H5; formed C1-H5, Si2-O4
reaction energy: -155 ± 2 kJ/mol

reactant: C=C(O[C:2](C)=[O:3])[SiH3:1]
product: C=C1O[CH:2](C)[O:3][SiH2:1]1
bonds: broken Si1-H4; formed Si1-O3, C2-H4
reaction energy: -74 ± 2 kJ/mol

reactant: CC([O:3][C:2]([SiH3])=[CH2:1])=[O:4]
product: CC(=[O:3])[OH:4].[SiH3][C:2]#[CH:1]
bonds: broken C1-H5, C2-O3; formed O4-H5
reaction energy: +88 ± 2 kJ/mol

reactant: O=[C:3]([O:2]C([SiH3])=[CH2:1])[CH3:4]
product: O=[C:3]=[CH2:4].[SiH3]C([CH3:1])=[O:2]
bonds: broken O2-C3, C4-H5; formed C1-H5
reaction energy: +138 ± 2 kJ/mol

reactant: C=C([SiH3])OC([CH3:1])=[O:2]
product: C=C([SiH3])OC(=[CH2:1])[OH:2]
bonds: broken C1-H3; formed O2-H3
reaction energy: +124 ± 2 kJ/mol

reactant: C[C:3](OC(=[CH2:1])[SiH3:2])=[O:4]
product: C[C:3]1([OH:4])OC(=[SiH2:2])[CH2:1]1
bonds: broken Si2-H5; formed C1-C3, O4-H5
reaction energy: +183 ± 2 kJ/mol

---

reactant: N[C@@H](Cl)CC1=C[CH2:1][C@@H:2]1O
product: NC(Cl)C/C(C=[CH2:1])=[CH:2]\O
bonds: broken C1-C2
reaction energy: -43 ± 3 kJ/mol

reactant: O[C@H]1CC=C1C[C@@H:2]([NH2:1])[Cl:3]
product: OC1CC=C1C[CH:2]=[NH:1].[ClH:3]
bonds: broken N1-H4, C2-Cl3; formed Cl3-H4
reaction energy: +65 ± 3 kJ/mol

reactant: O[C@H]1C[CH:4]=C1[CH2:3][C@H:2](Cl)[NH2:1]
product: Cl[CH:2]=[NH:1].OC1C[CH2:4]C1=[CH2:3]
bonds: broken N1-H5, C2-C3; formed C4-H5
reaction energy: +88 ± 3 kJ/mol

reactant: N[C@@H](Cl)CC1=C[CH2:1][C@@H:2]1[OH:3]
product: NC(Cl)C/C(=C/[CH3:1])[CH:2]=[O:3]
bonds: broken C1-C2, O3-H4; formed C1-H4
reaction energy: -83 ± 3 kJ/mol

---

reactant: CCC(=S)[C@H](O)[C@@:1](OC)([NH2:2])[Cl:3]
product: CCC(=S)C(O)[C:1](OC)=[NH:2].[ClH:3]
bonds: broken C1-Cl3, N2-H4; formed Cl3-H4
reaction energy: +20 ± 3 kJ/mol

reactant: CCC(=[S:1])[C@H:2](O)[C@@:3](Cl)(OC)[NH2:4]
product: CC/C([SH:1])=[CH:2]/O.CO[C:3](Cl)=[NH:4]
bonds: broken C2-C3, N4-H5; formed S1-H5
reaction energy: +53 ± 3 kJ/mol

reactant: CCC(=S)[C@H](O)[C@:1](Cl)([NH2:2])[O:3]C
product: CCC(=S)C(O)[C:1](Cl)=[NH:2].C[OH:3]
bonds: broken C1-O3, N2-H4; formed O3-H4
reaction energy: +77 ± 3 kJ/mol

---

reactant: C=C(C)[C@:1]1(N)N(C)[C@H:2]1C
product: C=C(C)[C-:1](N)/[N+](C)=[CH:2]\C
bonds: broken C1-C2
reaction energy: +87 ± 3 kJ/mol

reactant: C=C(C)[C@:1]1(N)N(C)[C@H:2]1C
product: C=C(C)[C-:1](N)/[N+](C)=[CH:2]/C
bonds: broken C1-C2
reaction energy: +90 ± 3 kJ/mol

reactant: C[C@@H]1N(C)[C@]1([C:2](C)=[CH2:1])[NH2:3]
product: C[C@@H]1N(C)[C@@]12[C:2](C)([CH3:1])[NH:3]2
bonds: broken N3-H4; formed C1-H4, C2-N3
reaction energy: +66 ± 3 kJ/mol

---

reactant: CC(C)C(N)C(=[CH2:1])[NH:2]N
product: CC(C)C(N)/C([CH3:1])=[N:2]\N
bonds: broken N2-H3; formed C1-H3
reaction energy: -31 ± 3 kJ/mol

---

reactant: C[C@H]1[C@@H]2CN1C[N:1]([SH:2])[O:3]2
product: C[C@H]1[C@@H]([OH:3])CN1C[N:1]=[S:2]
bonds: broken N1-O3, S2-H4; formed O3-H4
reaction energy: -96 ± 9 kJ/mol